Calculated relative energies of isomers, kJ/mol (electronic energies, gas phase; best shapes found; machine-learned potential, ±3 kJ/mol)

isomer,energy
CS/C=C/N(C)CCC=O,0
CS/C=C/N(C)/C=C/CO,36
CS/C=C/N(C)/C=C\CO,41
CS/C=C/N(C)CC1CO1,92

isomer,energy
CN(/C=C\F)CCC#N,0
CN1CC=C=NC(F)C1,111
CN([C]CF)CCC#N,115

isomer,energy
C=N[C@H](S)[C@@H](C)[C@@H](C)O,0
C[C@@H]1[C@@H](S)N(C)O[C@@H]1C,95
CC1O[NH+](C)C([S-])C1C,157
C=C[C@H](C)[C@@H](S)N(C)O,158

isomer,energy
CCC(=N)C/N=C\[SiH2]O,0
CCC(=N)CNC1O[SiH2]1,134
C/C=C(/N)CNC1O[SiH2]1,149
CC/C(N)=C\NC1O[SiH2]1,151
CCC(=N)C/[NH+]=C/O[SiH2-],183